[R]C(C=C)SC#N: calculated barriers against R (gas phase, no zero-point energy; products apart; closed-shell steps only; lowest routes found; machine-learned potential)

R = acetoxy: C=CC(OC(C)=O)SC#N → C=C=COC(C)=O.N=C=S

| R | barrier (kcal/mol) | reaction energy (kcal/mol) |
|---|---|---|
| chloromethyl | 55.5 ± 0.6 | 26.7 ± 0.6 |
| hydroxymethyl | 58.3 ± 0.6 | 28.6 ± 0.6 |
| 2-oxopropyl | 58.9 ± 0.7 | 28.8 ± 0.7 |
| cyclobutyl | 54.1 ± 0.7 | 27.8 ± 0.7 |
| acetyl | 56.2 ± 0.6 | 23.3 ± 0.6 |
| chloro | 57.1 ± 0.5 | 27.1 ± 0.5 |
| methyl | 56.3 ± 0.5 | 28.2 ± 0.5 |
| methoxycarbonyl | 55.6 ± 0.7 | 23.7 ± 0.7 |
| trifluoromethyl | 57.7 ± 0.7 | 24.4 ± 0.7 |
| isopropyl | 54.7 ± 0.6 | 27.6 ± 0.6 |
| acetoxy | 53.5 ± 0.7 | 30.3 ± 0.7 |
| ethynyl | 53.9 ± 0.6 | 23.9 ± 0.6 |
| cyanomethyl | 56.9 ± 0.7 | 26.7 ± 0.6 |
| dimethylphosphino | 49.5 ± 0.7 | 25.6 ± 0.6 |
| 2-furyl | 48.2 ± 0.8 | 24.1 ± 0.8 |
| cyclopropyl | 54.0 ± 0.6 | 28.2 ± 0.6 |
| methylthio | 46.2 ± 0.6 | 25.0 ± 0.6 |
| carbamoyl | 55.0 ± 0.6 | 24.4 ± 0.6 |
| 4-fluorophenyl | 50.0 ± 0.9 | 24.1 ± 0.9 |
| carboxymethyl | 56.1 ± 0.8 | 28.4 ± 0.7 |
| oxiranyl | 54.6 ± 0.6 | 26.0 ± 0.6 |
| isopropenyl | 50.4 ± 0.6 | 22.9 ± 0.6 |
| methoxy | 46.8 ± 0.6 | 28.4 ± 0.6 |
| tert-butyl | 54.1 ± 0.7 | 26.9 ± 0.7 |
| 4-pyridyl | 51.7 ± 0.8 | 23.1 ± 0.8 |
| dihydroxyboryl | 55.9 ± 0.6 | 22.4 ± 0.6 |
| 4-(trifluoromethyl)phenyl | 51.0 ± 1.1 | 23.2 ± 1.1 |
| fluoro | 58.2 ± 0.5 | 30.4 ± 0.5 |
| bromo | 57.9 ± 0.5 | 27.2 ± 0.5 |
| propargyl | 56.3 ± 0.7 | 27.9 ± 0.6 |
| aminomethyl | 57.0 ± 0.6 | 28.0 ± 0.6 |
| hydroxy | 49.3 ± 0.5 | 28.9 ± 0.5 |
| phenoxy | 49.3 ± 0.9 | 29.6 ± 0.9 |
| ethyl | 55.8 ± 0.6 | 28.0 ± 0.6 |
| H | 57.8 ± 0.4 | 27.6 ± 0.4 |
| allyl | 56.4 ± 0.7 | 28.2 ± 0.6 |
| 2-hydroxyethyl | 57.7 ± 0.7 | 28.1 ± 0.6 |
| silyl | 53.0 ± 0.5 | 23.1 ± 0.5 |
| mercapto | 51.0 ± 0.5 | 26.4 ± 0.5 |
| propynyl | 53.0 ± 0.6 | 24.8 ± 0.6 |
| fluoromethyl | 56.1 ± 0.6 | 26.7 ± 0.6 |
| difluoromethyl | 56.7 ± 0.7 | 24.9 ± 0.6 |
| methoxymethyl | 56.2 ± 0.6 | 28.2 ± 0.6 |